Calculated reactions and barriers (gas phase, electronic energies; products apart)

C1[SiH2]C[CH:2]([CH3:3])[O:4]C1=[CH2:1] → C([SiH2]C[CH:2]=[CH2:3])C([CH3:1])=[O:4] (rearrangement): broken C2–O4, C3–H5; formed C1–H5; Ea = 43 ± 1 kcal/mol, ΔE -3 ± 1 kcal/mol

C[CH:3]1[CH2:2][SiH2]CC(=[CH2:1])[O:4]1 → C/[CH:3]=[CH:2]/[SiH2]CC([CH3:1])=[O:4] (rearrangement): broken C2–H5, C3–O4; formed C1–H5; Ea = 50 ± 1 kcal/mol, ΔE -5 ± 1 kcal/mol

C[CH:3]1[CH2:2][SiH2]CC(=[CH2:1])[O:4]1 → C/[CH:3]=[CH:2]\[SiH2]CC([CH3:1])=[O:4] (rearrangement): broken C2–H5, C3–O4; formed C1–H5; Ea = 54 ± 1 kcal/mol, ΔE -3 ± 1 kcal/mol

C=C1C[SiH2]C[CH:1]([CH3:2])[O:3]1 → C=C(C[SiH2]C[CH:1]=[CH2:2])[OH:3] (rearrangement): broken C1–O3, C2–H4; formed O3–H4; Ea = 60 ± 1 kcal/mol, ΔE 10 ± 1 kcal/mol

C=C1C[SiH2][CH2:1][CH:2](C)[O:3]1 → C=C(C[SiH2]/[CH:1]=[CH:2]/C)[OH:3] (rearrangement): broken C1–H4, C2–O3; formed O3–H4; Ea = 66 ± 1 kcal/mol, ΔE 9 ± 1 kcal/mol

C[CH:2]1C[SiH2]CC(=[CH2:1])[O:3]1 → C[CH:2]1C[SiH2]CC(=[O:3])[CH2:1]1 ([1,3] shift of a group): broken C2–O3; formed C1–C2; Ea = 69 ± 2 kcal/mol, ΔE -22 ± 1 kcal/mol


C[C:3]([SiH3])([N:2](S)C=[CH2:1])[NH2:4] → C[C:3]([SiH3])=[NH:4].S/[N:2]=C\[CH3:1] (fragmentation): broken N2–C3, N4–H5; formed C1–H5; Ea = 37 ± 1 kcal/mol, ΔE 9 ± 1 kcal/mol

N[C:3]([SiH3])([N:2](S)C=[CH2:1])[CH3:4] → N[C:3]([SiH3])=[CH2:4].S/[N:2]=C\[CH3:1] (fragmentation): broken N2–C3, C4–H5; formed C1–H5; Ea = 41 ± 1 kcal/mol, ΔE 9 ± 1 kcal/mol

C[C:3](N)([N:2](S)C=[CH2:1])[SiH3:4] → C[C:3](N)=[SiH2:4].S/[N:2]=C\[CH3:1] (fragmentation): broken N2–C3, Si4–H5; formed C1–H5; Ea = 59 ± 2 kcal/mol, ΔE 28 ± 1 kcal/mol